Computed reactions and their energies (gas phase, no zero-point energy; reactants and products apart; from a machine-learned potential, ±2 kJ/mol)

CP(C)C=O.C[C@@]1(Cl)S[C@@H]1N

| product | reaction energy (kJ/mol) | kind |
|---|---|---|
| CP(C)[C@@H](O)N[C@H]1S[C@@]1(C)Cl | -57 | addition |

C=NN(O)N=C=O

| product | reaction energy (kJ/mol) | kind |
|---|---|---|
| C=NC(=O)/N=N/O | -107 | [1,3] shift of a group |
| N#COC/N=N\O | -59 | [3,3] sigmatropic shift |
| C=N/N=N/C(=O)O | -169 | [1,3] shift of a group |
| C=NN=O.N#CO | 37 |  |
| C=NN=O.N=C=O | -66 | loss of isocyanic acid |
| C#N.O=C/N=N/O | -68 | loss of hydrogen cyanide |

CC(C=S)C(=O)Br

| product | reaction energy (kJ/mol) | kind |
|---|---|---|
| Br.CC(=C=O)C=S | 76 | loss of hydrogen bromide |
| C/C(=C\S)C(=O)Br | -26 | [1,3] hydrogen shift |
| C/C(C=S)=C(/O)Br | 18 | [1,3] hydrogen shift |
| CC(C=O)C(=S)Br | 30 |  |
| CC1=CSOC1Br | 51 |  |